C1=CC1 with 10 partners: lowest calculated barriers found (gas phase, no zero-point energy; relative to the pair in contact; products in contact)

| partner | products | barrier (kcal/mol) | reaction energy (kcal/mol) |
|---|---|---|---|
| hydroperoxide ion | OO.[C-]1=CC1 | 0.4 ± 0.2 | -3.8 ± 0.2 |
| methoxide | CO.[C-]1=CC1 | 0.7 ± 0.2 | -2.3 ± 0.2 |
| acetylium | C=C[CH+]C(C)=O | 2.5 ± 0.2 | -31.1 ± 0.2 |
| hydronium | C=C[CH2+].O | 3.9 ± 0.2 | -35.2 ± 0.2 |
| cyanomethanide | N#CCC1[CH-]C1 | 9.1 ± 0.4 | -20.0 ± 0.4 |
| methanethiolate | CSC1[CH-]C1 | 9.9 ± 0.4 | 3.7 ± 0.4 |
| azide ion | C1[C@H]2N=N[N-][C@@H]12 | 19.4 ± 0.4 | -27.9 ± 0.5 |
| dihydrogen phosphate | O=P([O-])(O)OC1CC1 | 20.8 ± 0.6 | -32.0 ± 0.6 |
| borohydride | [BH3-]C1CC1 | 21.0 ± 0.3 | -51.5 ± 0.3 |
| bromide | [CH2-]/C=C/Br | 36.4 ± 0.3 | 14.5 ± 0.4 |